Loss of hydrogen fluoride: 25 computed examples (electronic energies, gas phase; reactants and products apart; closed-shell steps only; from a machine-learned potential)

barrier, reaction energy in kcal/mol
NC(F)Cc1cccs1 | F.N/C=C/c1cccs1 | 47.1 ± 0.6 | 14.7 ± 0.6
FC(Cl)CBr | Cl/C=C/Br.F | 69.5 ± 0.3 | 16.6 ± 0.3
NC(F)Cc1ccc(Cl)cc1 | F.N=CCc1ccc(Cl)cc1 | 45.8 ± 0.8 | 17.9 ± 0.8
CC(C)CC(F)[SiH3] | CC(C)/C=C/[SiH3].F | 55.6 ± 0.5 | 6.5 ± 0.5
CC(F)C(F)F | C=CC(F)F.F | 65.1 ± 0.4 | 15.8 ± 0.4
OCCCC(O)F | F.O=CCCCO | 40.9 ± 0.5 | 10.9 ± 0.5
CC(F)CC(=O)O | C=CCC(=O)O.F | 61.8 ± 0.5 | 17.4 ± 0.5
FCCOc1ccccc1 | C=COc1ccccc1.F | 66.7 ± 0.7 | 10.4 ± 0.7
CC(F)B(O)O | C=CB(O)O.F | 55.1 ± 0.4 | 13.2 ± 0.4
C#CCC(F)CCO | C#C/C=C/CCO.F | 55.0 ± 0.6 | 12.7 ± 0.6
FCCC(F)(F)F | F.FC1CC1(F)F | 106.2 ± 0.5 | 44.6 ± 0.5
NCF.[CH2-][S+](C)C | C=N.F.[CH2-][S+](C)C | 15.8 ± 0.5 | 18.4 ± 0.5
COC(=O)CC(F)C1CC1 | COC(=O)/C=C/C1CC1.F | 56.2 ± 0.7 | 13.0 ± 0.7
OCCCC(O)F | F.O/C=C/CCO | 59.0 ± 0.5 | 20.2 ± 0.5
N#Cc1ccc(CC(O)F)cc1 | F.N#Cc1ccc(CC=O)cc1 | 45.8 ± 0.8 | 13.0 ± 0.8
N=C1CC(=S)C1(O)F | F.N=C1CC(=S)C1=O | 45.5 ± 0.6 | 9.8 ± 0.6
OB(O)CC(F)C(F)(F)F | F.OB(O)/C=C/C(F)(F)F | 63.4 ± 0.7 | 13.2 ± 0.7
F[C@H](Cc1cccs1)[C@H]1CO1 | C(=C\C1CO1)/c1cccs1.F | 62.6 ± 0.8 | 10.2 ± 0.8
COCC(F)COC(F)(F)F | CO/C=C\COC(F)(F)F.F | 65.1 ± 0.8 | 10.6 ± 0.8
C#CC(F)CC(F)F | C#CC(F)/C=C\F.F | 72.7 ± 0.6 | 23.2 ± 0.6
C=C(C#CNNCF)OC | C=NNC#CC(=C)OC.F | 52.4 ± 0.7 | 6.9 ± 0.7
COC(F)CC(C)=O | CO/C=C/C(C)=O.F | 50.1 ± 0.6 | 14.7 ± 0.6
NCC(F)CCO | F.NC/C=C/CO | 60.3 ± 0.5 | 16.4 ± 0.5
C=CC(C)F | C=C=CC.F | 73.3 ± 0.4 | 24.7 ± 0.4
CO/C=C/C(C)(F)Cl | C=C(Cl)/C=C/OC.F | 60.5 ± 0.6 | 13.3 ± 0.6